Easiest reactions found, calculated (gas phase, no zero-point energy; products apart; ±0.5 kcal/mol)

reaction, barrier, reaction energy (kcal/mol)
CCN(C#N)OP>>CCN=C=N[PH2]=O  12.7  -63.9
CCN(C#N)OP>>C=C.N=C=NOP  58.5  +34.2